Calculated relative energies of isomers, eV (electronic energies, gas phase; best shapes found)

isomer,energy
CC(=N)NNSCO,0.00
CC1(N)OCSN1N,0.09 ± 0.03
CC(=N)OCSNN,0.19 ± 0.03

---

isomer,energy
C=N/C(CC#CC)=N/C,0.00
CC#CCC1=NCN1C,0.28 ± 0.03
CC#C/C=C1/[N-]C[NH+]1C,1.63 ± 0.03

---

isomer,energy
C[C@]12CS[C@H](OC1=S)O2,0.00
CC1(OC=O)CSC1=S,0.03 ± 0.03
CC1(CSC=O)SC1=O,0.28 ± 0.03
CC1(C(=S)OC=S)CO1,1.71 ± 0.03

---

isomer,energy
C/C(C=O)=N\C#N,0.00
C/C(C=O)=N/C#N,0.10 ± 0.02
CC1=CON1C#N,2.82 ± 0.02
C=C=CON=C=N,3.53 ± 0.02

---

isomer,energy
NC1(F)CCNCN1,0.00
N[C@H]1CN[C@](N)(F)C1,0.02 ± 0.02
C=NC(N)(F)CCN,0.72 ± 0.02

---

isomer,energy
CCC(=N)NC(C)=O,0.00
CC1(O)CCC(N)=N1,0.05 ± 0.02
CC1(O)CCC(=N)N1,0.16 ± 0.02
CCC(=N)/N=C(/C)O,0.21 ± 0.02
CC(=O)CCC(=N)N,0.29 ± 0.02
C=C(O)CCC(=N)N,0.69 ± 0.02

---

isomer,energy
CC(=N)CNC=O,0.00
CC1(NO)C=NC1,3.13 ± 0.02
C[C@]12CN[C@H]1ON2,3.47 ± 0.02
CC1(N[O-])C=[NH+]C1,4.56 ± 0.02

---

isomer,energy
O=N[C@H]1S[C@@H]1[SiH3],0.00
O=N/C(S)=C/[SiH3],0.15 ± 0.02
O=[N+]=CC([SiH3])[S-],1.03 ± 0.09

---

isomer,energy
CC1=NC(CCO)S1,0.00
CC(=S)OCCC=N,0.09 ± 0.03
C[C@]12N[C@H](CCO1)S2,0.17 ± 0.03
CC1=[NH+]C([S-])CCO1,0.22 ± 0.03
CC1([S-])[NH+]=CCCO1,0.72 ± 0.03

---

isomer,energy
CCC[C@H]1S[C@H]1Br,0.00
C/C=C/CC(S)Br,0.08 ± 0.02
C[C@H]1C[C@@H]1[C@@H](S)Br,0.30 ± 0.02